Calculated reaction energies (gas phase, electronic energies; products apart; ±3 kJ/mol)

# CO[C@@](C)(O)/C=C1\P[C@H]1C

| product | reaction energy (kJ/mol) | kind |
|---|---|---|
| CO[C@@](C)(O)[C@@H]1[C@H]2[C@H](C)P21 | -43 |  |
| CC(=O)/C=C1\PC1C.CO | +32 | loss of methanol |
| CO/C(C)=C\C1=PC1C.O | +50 | loss of water |
| CO[C@@](C)(O)CC1=P[C@H]1C | -9 |  |
| COC(C)(O)C=C=C(C)P | +22 |  |